Computed reactions and their energies (gas phase, electronic energies; reactants and products apart; ±3 kJ/mol)

Reactions of C=CC#N.C=P(C)(C)C

| product | reaction energy (kJ/mol) | kind |
|---|---|---|
| C=CC1=NP(C)(C)(C)C1 | -47 | [2+2] cycloaddition |
| C=C(C#N)P(C)(C)(C)C | -12 | addition |
| C=P(C)(C)CCCC#N | -104 | addition |


Reactions of CC(P)=C=O.CCCCCS

| product | reaction energy (kJ/mol) | kind |
|---|---|---|
| CCCCCSC(=O)C(C)P | -136 | addition |
| CCCCCC(C)(P)C(=O)S | -123 |  |


Reactions of BO.N#COc1ccccc1

| product | reaction energy (kJ/mol) | kind |
|---|---|---|
| C#N.OBOc1ccccc1 | -220 |  |
| N#CO[C@@H]1C=CC=C[C@H]1BO | -8 | addition |
| BOC(=N)Oc1ccccc1 | -72 | addition |
| N#CO[C@H]1C=C[C@H](BO)C=C1 | -1 | addition |
| N#COC1=CCC=CC1BO | -4 | addition |